Easiest reactions found, calculated (electronic energies, gas phase; products apart; closed-shell steps only; machine-learned potential)

# O[C@H]1OB[C@@H](Br)P1

| product | barrier (kJ/mol) | reaction energy (kJ/mol) | kind |
|---|---|---|---|
| O=CPC(Br)BO | 128 ± 2 | 14 ± 2 |  |
| OC1=[O+][BH2-]C(Br)P1 | 207 ± 2 | 75 ± 2 | hydrogen shift |
| Br[BH-]1C=PC=[O+]1.O | 209 ± 2 | 62 ± 2 | loss of water |
| BOC(O)/P=C\Br | 235 ± 2 | 142 ± 2 |  |
| OBC(Br)/P=C/O | 280 ± 2 | 34 ± 2 |  |
| O=C1OBC(Br)P1.[H][H] | 377 ± 2 | 63 ± 2 | loss of hydrogen |


# O=C(Br)CNCO

| product | barrier (kJ/mol) | reaction energy (kJ/mol) | kind |
|---|---|---|---|
| Br.O=C1CNCO1 | 120 ± 2 | -3 ± 2 | loss of hydrogen bromide |
| C=O.NCC(=O)Br | 187 ± 2 | 66 ± 2 | loss of formaldehyde |
| Br.O=C=CNCO | 191 ± 2 | 139 ± 3 | loss of hydrogen bromide |
| OC1(Br)CNCO1 | 207 ± 2 | -2 ± 2 |  |
| C=NCC(=O)Br.O | 254 ± 2 | 57 ± 2 | loss of water |
| C=C(O)Br.N=CO | 293 ± 2 | 87 ± 2 |  |


# C/C(=C/Br)CC(C)(O)S

| product | barrier (kJ/mol) | reaction energy (kJ/mol) | kind |
|---|---|---|---|
| C=C(C)CBr.CC(O)=S | 162 ± 3 | 31 ± 3 |  |
| CC(=S)C/C(C)=C\Br.O | 175 ± 3 | 46 ± 3 | loss of water |
| C=C(C)CBr.CC(=O)S | 187 ± 3 | 23 ± 3 |  |
| CC(=O)C/C(C)=C\Br.S | 189 ± 3 | 33 ± 3 | loss of hydrogen sulfide |
| C=C(O)C/C(C)=C\Br.S | 243 ± 3 | 84 ± 3 | loss of hydrogen sulfide |
| CC(=C/Br)/C=C(\C)O.S | 252 ± 3 | 74 ± 3 | loss of hydrogen sulfide |
| C=C(C)CBr.C=C(O)S | 262 ± 3 | 103 ± 3 |  |


# CSC(C)(P)CCC=O

| product | barrier (kJ/mol) | reaction energy (kJ/mol) | kind |
|---|---|---|---|
| CC(=P)CCC=O.CS | 234 ± 3 | 85 ± 3 | loss of methanethiol |
| CSC1(C)CCCOP1 | 268 ± 3 | -93 ± 3 |  |
| CS[C@]1(C)CC[C@H](O)P1 | 290 ± 3 | -44 ± 3 |  |
| CS[C@]1(C)CC[C@@H](O)P1 | 293 ± 3 | -41 ± 3 |  |
| C=C(P)CCC=O.CS | 294 ± 9 | 99 ± 3 | loss of methanethiol |
| CCC(C)(PC=O)SC | 348 ± 3 | 3 ± 3 |  |


# O=C1C[C@H]2C[C@H]2N1

| product | barrier (kJ/mol) | reaction energy (kJ/mol) | kind |
|---|---|---|---|
| OC1=N[C@@H]2C[C@@H]2C1 | 217 ± 2 | 47 ± 2 | [1,3] hydrogen shift |
| C=C1CNC(=O)C1 | 289 ± 9 | -28 ± 2 |  |
| CC1C=CC(=O)N1 | 323 ± 2 | -49 ± 2 |  |
| OC1=C[C@H]2C[C@H]2N1 | 330 ± 2 | 111 ± 2 | [1,3] hydrogen shift |
| CC1C=NC(=O)C1 | 361 ± 2 | -16 ± 2 |  |
| N=C(O)CC1C=C1 | 372 ± 2 | 204 ± 2 |  |
| C[C@H]1C[C@H]1N=C=O | 433 ± 2 | 47 ± 2 |  |


# CN1SCC=CC1O

| product | barrier (kJ/mol) | reaction energy (kJ/mol) | kind |
|---|---|---|---|
| CNSC/C=C\C=O | 181 ± 2 | 28 ± 2 |  |
| C=NSCC/C=C/O | 231 ± 3 | 47 ± 2 |  |
| CNC(O)/C=C\C=S | 253 ± 2 | 30 ± 2 |  |
| CN1SCC[C@H]2O[C@H]21 | 317 ± 2 | 46 ± 2 |  |
| C=CCSN(C)C=O | 318 ± 3 | -18 ± 2 |  |